Calculated relative energies of isomers, kcal/mol (electronic energies, gas phase; best shapes found; from a machine-learned potential, ±0.6 kcal/mol)

NC1=NCNC(CO)C1  0
N=C1CC(CO)NCN1  2
C=NC(CO)CC(=N)N  8
C=NC1COC(N)(N)C1  10
C=C(N)NC/N=C/CO  22

C=C=C/C(O)=[O+]/C  0
CO[C@H]1C[C@H]1C#[O+]  11
C=C[CH+]C(=O)OC  20
C=CC(=C=O)[OH+]C  41